Isomers by computed energy, kcal/mol (gas phase, electronic energies; best shapes found; machine-learned potential)

C[C@]12CC[C@H]1[C]OC2  0.0
CC12[CH-][O+]=C(CC1)C2  16.1 ± 2.0
CC12C=C(CC1)OC2  19.4 ± 2.0

CC(=O)O[C@H](O)[C@@H](O)C=O  0.0
CC(=O)OC(C=O)C(O)O  3.6 ± 0.4
CC(=O)OC(O)/C(O)=C\O  9.6 ± 0.4
CC(=O)O[C@@H]1O[C@H](O)[C@@H]1O  13.8 ± 0.4